Calculated reactions, lowest barriers found (electronic energies, gas phase; products apart; closed-shell steps only; machine-learned potential)

# C=NC(=C=CC)C(C)=O
* C/C=C1/CN=C1C(C)=O, Ea = 30 ± 1 kcal/mol; reaction energy -11 ± 1 kcal/mol
* CC#C/C(=N\C)C(C)=O, Ea = 40 ± 1 kcal/mol; reaction energy -5 ± 1 kcal/mol
* C#[N+]C(/C=C\C)=C(/C)[O-], Ea = 47 ± 1 kcal/mol; reaction energy 8 ± 1 kcal/mol
* C#N.CCC#CC(C)=O, Ea = 47 ± 1 kcal/mol; reaction energy 4 ± 1 kcal/mol
* C/N=C(/C(C)=O)C1=CC1, Ea = 57 ± 1 kcal/mol; reaction energy 18 ± 1 kcal/mol
* C=C/C=C(\N=C)C(C)=O, Ea = 70 ± 1 kcal/mol; reaction energy -15 ± 1 kcal/mol

# C=CC(C)ONC(=C)C
* C=CC(C)=O.CC(C)=N, Ea = 32 ± 1 kcal/mol; reaction energy -38 ± 1 kcal/mol

# CCONC(NC)C(=O)NC
* CCO.CNC(=N)C(=O)NC, Ea = 64 ± 1 kcal/mol; reaction energy -35 ± 1 kcal/mol
* CCOC(NC)NC(=O)NC, Ea = 69 ± 1 kcal/mol; reaction energy -42 ± 1 kcal/mol
* CCON/C(NC)=C(\[O-])[NH2+]C, Ea = 88 ± 1 kcal/mol; reaction energy 39 ± 1 kcal/mol

# N/C=C\C(=O)O
* N=CC=C=O.O, Ea = 41 ± 1 kcal/mol; reaction energy 42 ± 1 kcal/mol
* N=CCC(=O)O, Ea = 59 ± 1 kcal/mol; reaction energy 9 ± 1 kcal/mol
* NC=C=C=O.O, Ea = 85 ± 1 kcal/mol; reaction energy 49 ± 1 kcal/mol

# O=[N+]([O-])CS(=O)(=O)O
* O=S(=O)(O)/C=[N+](/[O-])O, Ea = 62 ± 1 kcal/mol; reaction energy 16 ± 1 kcal/mol
* O=NOCS(=O)(=O)O, Ea = 67 ± 1 kcal/mol; reaction energy -2 ± 1 kcal/mol
* C=S(=O)(O)O[N+](=O)[O-], Ea = 91 ± 1 kcal/mol; reaction energy 73 ± 1 kcal/mol

# OC=C=C/C(S)=C/O
* O=C/C(S)=C/C=C\O, Ea = 21 ± 1 kcal/mol; reaction energy -27 ± 1 kcal/mol
* O=CC1(S)C=C1CO, Ea = 73 ± 1 kcal/mol; reaction energy 14 ± 1 kcal/mol

# O=S(=O)(O)Cc1ccc(Cl)cc1
* O=S(O)(O)=Cc1ccc(Cl)cc1, Ea = 69 ± 1 kcal/mol; reaction energy 47 ± 1 kcal/mol

# C=C[Si](C)(F)C(=C)CN
* C=C1CNCC[Si]1(C)F, Ea = 50 ± 1 kcal/mol; reaction energy -12 ± 1 kcal/mol
* C[Si]1(F)CCC/C1=C\N, Ea = 60 ± 2 kcal/mol; reaction energy -24 ± 1 kcal/mol
* C=C1CN[C@@H](C)[Si@]1(C)F, Ea = 62 ± 1 kcal/mol; reaction energy -6 ± 1 kcal/mol
* C=C1CN[C@@H](C)[Si@@]1(C)F, Ea = 63 ± 1 kcal/mol; reaction energy -5 ± 1 kcal/mol
* C=C[Si@@](C)(F)[C@]1(C)CN1, Ea = 75 ± 1 kcal/mol; reaction energy 10 ± 1 kcal/mol
* C=C1[C@@](C)(CN)[Si@@]1(C)F, Ea = 78 ± 1 kcal/mol; reaction energy 27 ± 1 kcal/mol
* C=C[Si](C)(F)C=C.C=N, Ea = 104 ± 1 kcal/mol; reaction energy 25 ± 1 kcal/mol

# CC/C(=N/C(Br)=N\O)[SiH2]C
* CCC(/N=C(/Br)N=O)[SiH2]C, Ea = 37 ± 1 kcal/mol; reaction energy 16 ± 2 kcal/mol
* CCC(/N=C(/Br)NO)=[SiH]\C, Ea = 55 ± 1 kcal/mol; reaction energy 27 ± 1 kcal/mol

# C[C@@H]1CC[C@]1(C)N
* C=C1CCC1C.N, Ea = 74 ± 1 kcal/mol; reaction energy 18 ± 1 kcal/mol
* CC1=CCC1C.N, Ea = 75 ± 1 kcal/mol; reaction energy 18 ± 1 kcal/mol

# CC/C(C)=C(/N)C=S
* C/C=C(C)/C(N)=C\S, Ea = 32 ± 1 kcal/mol; reaction energy 7 ± 1 kcal/mol
* C[C@@H]1CC[C@]1(N)C=S, Ea = 69 ± 2 kcal/mol; reaction energy 13 ± 1 kcal/mol
* CCC(C)C(=N)C=S, Ea = 74 ± 1 kcal/mol; reaction energy 5 ± 1 kcal/mol

# CCC1CC=C1F
* C=C/C(F)=C/CC, Ea = 35 ± 1 kcal/mol; reaction energy -10 ± 1 kcal/mol
* C=C/C(F)=C\CC, Ea = 39 ± 1 kcal/mol; reaction energy -9 ± 1 kcal/mol
* C=C.FC1=CCC1, Ea = 61 ± 1 kcal/mol; reaction energy 28 ± 1 kcal/mol
* F[C@]12CC[C@H]1CC2, Ea = 105 ± 1 kcal/mol; reaction energy 1 ± 1 kcal/mol